Easiest reactions found, calculated (electronic energies, gas phase; reactants and products apart; closed-shell steps only; from a machine-learned potential)

Start: CN/C(Cl)=C1\CCN1O

| product | barrier (kcal/mol) | reaction energy (kcal/mol) |
|---|---|---|
| CNC(O)(Cl)C1=NCC1 | 35.3 ± 0.6 | -43.4 ± 0.6 |
| CNC(Cl)C1=[N+]([O-])CC1 | 38.1 ± 0.6 | -9.5 ± 0.6 |
| CC/C(N=O)=C(/Cl)NC | 97.8 ± 0.7 | -13.3 ± 0.7 |

* * *

Start: C[C@@H](N=C=N)[C@H](C)O

| product | barrier (kcal/mol) | reaction energy (kcal/mol) |
|---|---|---|
| C[C@H]1N=C(N)O[C@H]1C | 47.0 ± 0.6 | -19.9 ± 0.6 |
| C/C=C(/C)O.N#CN | 54.2 ± 0.6 | +11.8 ± 0.6 |
| C/C=N/C=N.CC=O | 64.4 ± 0.6 | +19.4 ± 0.6 |
| C/C=C(/C)N=C=N.O | 72.0 ± 0.6 | +10.1 ± 0.6 |
| C=CC(C)N=C=N.O | 74.1 ± 0.6 | +17.3 ± 0.6 |
| C[C@@H](NC#N)[C@H](C)O | 80.5 ± 0.7 | -3.7 ± 0.6 |

* * *

Start: C=CO.FC(F)(F)c1ccc[nH]1

| product | barrier (kcal/mol) | reaction energy (kcal/mol) |
|---|---|---|
| O=CCC1(C(F)(F)F)CC=CN1 | 37.3 ± 0.9 | -8.7 ± 0.8 |
| O=CCC1C=C(C(F)(F)F)NC1 | 40.2 ± 0.8 | -6.9 ± 0.8 |
| C[C@H](O)[C@@H]1C=CN=C1C(F)(F)F | 42.0 ± 0.8 | -4.5 ± 0.8 |
| C[C@H](O)[C@H]1C=CN=C1C(F)(F)F | 42.2 ± 0.8 | -3.5 ± 0.8 |
| OCCC1C=CN=C1C(F)(F)F | 53.5 ± 0.8 | -1.9 ± 0.8 |
| OCCn1cccc1C(F)(F)F | 72.2 ± 0.9 | -16.9 ± 0.8 |

* * *

Start: CC1(C)CN2COC(C)(C2)O1

| product | barrier (kcal/mol) | reaction energy (kcal/mol) |
|---|---|---|
| C=C1CN(CC(C)(C)O)CO1 | 65.1 ± 0.8 | +15.3 ± 0.8 |
| CC1=CN(CC(C)(C)O)CO1 | 67.8 ± 0.8 | +13.1 ± 0.8 |
| C=C(C)CN1COC(C)(O)C1 | 68.5 ± 0.8 | +11.4 ± 0.8 |
| C=C1CN(CO)CC(C)(C)O1 | 69.0 ± 0.8 | +14.5 ± 0.8 |
| CC(C)(C)OC1(C)CN=CO1 | 83.0 ± 2.1 | -1.4 ± 0.8 |
| CC1(C)C[NH+]2[CH-]C(C)(OC2)O1 | 83.8 ± 0.8 | +58.5 ± 0.8 |
| CC1(C)CN=COC(C)(C)O1 | 86.2 ± 2.2 | +2.5 ± 0.8 |

* * *

Start: C=CC(=C)OC.N#Cc1ccc[nH]1

| product | barrier (kcal/mol) | reaction energy (kcal/mol) |
|---|---|---|
| COC1=CC[C@H]2C=CN[C@@]2(C#N)C1 | 36.2 ± 0.9 | -14.3 ± 0.9 |
| C=C(OC)C(C)n1cccc1C#N | 54.3 ± 1.0 | -20.9 ± 0.9 |
| C=C[C@]1(OC)C[C@H]2C=CNC2=C=N1 | 61.3 ± 2.2 | +49.6 ± 0.9 |
| C/C=C(/Cc1c[nH]c(C#N)c1)OC | 75.0 ± 0.9 | -20.0 ± 0.9 |

* * *

Start: CC(C)[C@](C)(F)[C@H](C)O

| product | barrier (kcal/mol) | reaction energy (kcal/mol) |
|---|---|---|
| CC(C)=C(C)C(C)O.F | 56.4 ± 0.6 | +16.9 ± 0.7 |
| C=CC(C)(F)C(C)C.O | 73.5 ± 0.6 | +15.4 ± 0.6 |
| C=CO.CC(C)C(C)F | 116.0 ± 0.6 | +24.7 ± 0.6 |

* * *

Start: C=C(O)C=C=O.CC=C=C(C)Br

| product | barrier (kcal/mol) | reaction energy (kcal/mol) |
|---|---|---|
| C/C(Br)=C1/C(=O)C=C(O)CC1C | 22.6 ± 0.8 | -60.5 ± 0.8 |
| C/C=C1/CC(O)=CC(=O)C1(C)Br | 22.9 ± 0.8 | -62.9 ± 0.8 |
| C/C=C1/C(=O)C=C(O)CC1(C)Br | 23.1 ± 0.8 | -64.8 ± 0.8 |
| C/C=C\C(C)(Br)CC(=O)C=C=O | 27.7 ± 0.8 | -47.0 ± 0.8 |

* * *

Start: CC(=O)SCCl

| product | barrier (kcal/mol) | reaction energy (kcal/mol) |
|---|---|---|
| C=S.CC(=O)Cl | 50.0 ± 0.4 | +24.8 ± 0.4 |
| [CH2-][S+](Cl)C(C)=O | 50.9 ± 0.4 | +35.4 ± 0.4 |
| CC(=S)OCCl | 62.6 ± 0.4 | +11.6 ± 0.4 |
| C=C=O.SCCl | 68.3 ± 0.4 | +34.3 ± 0.4 |
| C=C(O)SCCl | 71.4 ± 0.4 | +19.4 ± 0.4 |
| CC=O.S=CCl | 71.5 ± 0.5 | +32.2 ± 0.4 |